Lowest calculated barriers found (gas phase, no zero-point energy; reactants and products apart; closed-shell steps only; machine-learned potential)

Start: C/C=C(/Br)C=O.O[C@H]1CO[C@H]1S
1. C[C@H](S[C@@H]1OC[C@@H]1O)[C@@H](Br)C=O; activation energy 45 ± 1 kcal/mol   energy change -23 ± 1 kcal/mol
2. C[C@H](O[C@H]1CO[C@H]1S)[C@@H](Br)C=O; activation energy 50 ± 1 kcal/mol   energy change -15 ± 1 kcal/mol

Start: C=C1C[C@](C)(CF)[C@H]1F
1. C=C(C)CF.C=C=CF; activation energy 65 ± 1 kcal/mol   energy change 40 ± 1 kcal/mol
2. CC1(CF)C=C(CF)C1; activation energy 69 ± 1 kcal/mol   energy change 5 ± 1 kcal/mol
3. C=C1C[C@](C)(F)C[C@H]1F; activation energy 77 ± 1 kcal/mol   energy change -24 ± 1 kcal/mol

Start: CSCN(C)C(N)(F)CN
1. CSCN(C)C(=N)CN.F; activation energy 22 ± 1 kcal/mol   energy change 10 ± 1 kcal/mol
2. CNCSC.N=C(F)CN; activation energy 54 ± 1 kcal/mol   energy change 16 ± 1 kcal/mol
3. CNCSC.N/C=C(\N)F; activation energy 71 ± 1 kcal/mol   energy change 27 ± 1 kcal/mol

Start: C=C=C=CC=C.CCC(C)NS
1. C=C=C/C=C\CCC(CC)NS; activation energy 52 ± 2 kcal/mol   energy change -30 ± 1 kcal/mol